Loss of hydrogen sulfide, calculated (electronic energies, gas phase; products apart; closed-shell steps only)

(reaction energy; kcal/mol)
C=C[SiH](C)S | C=C[SiH]=C.S | 68.7 ± 0.4
O[C@H](S)[C@@H]1CNCS1 | O=CC1CNCS1.S | 16.7 ± 0.6
N[C@]1(S)CC[C@H](F)S1 | N=C1CCC(F)S1.S | 11.7 ± 0.6
C=C[SiH](C)S | C[SiH]1C=C1.S | 60.0 ± 0.3
OC1=C(CS)NCCC1 | C=C1NCCCC1=O.S | 8.6 ± 0.6
C[BH-]1[NH2+]C1(S)C(C)C | C[BH-]1[NH+]=C1C(C)C.S | 30.4 ± 0.6
CCC#C[C@]1(C)C[C@]1(C)S | C=C1CC1(C)C#CCC.S | 31.9 ± 0.7
C/N=C(/C)C(S)CC(C)(C)C | C=N/C(C)=C\CC(C)(C)C.S | 18.1 ± 0.8
C=C(OC)C(O)(S)N=S | C=C(OC)C(=O)N=S.S | 7.3 ± 2.1
CCC(S)CNPC | C/C=C\CNPC.S | 22.8 ± 0.6
CCCC(O)(CC)CS | CCCC(=O)CCC.S | 7.6 ± 0.6
C=C[C@](C)(S)[C@H](C)N[SiH3] | C=CC(=C)C(C)N[SiH3].S | 19.0 ± 0.6